Calculated reaction energies (electronic energies, gas phase; products apart, ions in contact; closed-shell steps only; ±3 kJ/mol)

**C/C=C1\CCOC([SiH3])N1**
- C/C=C1\CCO[SiH2]CN1: energy change -149 kJ/mol
- C/C=C(\CCO)NC=[SiH2]: energy change 99 kJ/mol
- C/C=C1\CCOC[SiH2]N1: energy change -95 kJ/mol
- C=C/C(=C\C)NC(O)[SiH3]: energy change 36 kJ/mol

---

**C=C=C(C)C(O)(S)SC**
- C=C=C(C)C(O)=S.CS: energy change 11 kJ/mol
- C=C=C(C)C(=O)SC.S: energy change -19 kJ/mol
- C=C=C(C)C(=S)SC.O: energy change 0 kJ/mol
- C=C=C(C)C(=O)S.CS: energy change 1 kJ/mol
- CC#CC.CSC(=O)S: energy change -15 kJ/mol
- CC#CC.CSC(O)=S: energy change 6 kJ/mol
- C#C/C(C)=C(/O)S.CS: energy change 78 kJ/mol

---

**C=C[C@H]1C[Si@@](C)(N)C/C1=C\N**
- C[Si@]1(N)C=C2[C@@H](CC[C@@H]2N)C1: energy change -61 kJ/mol

---

**C=COC(=O)SC1=C(Cl)C1**
- C#C.O=C(O)SC1=C(Cl)C1: energy change 123 kJ/mol

---

**CC(C)(C)[N+]#C/C=C\F**
- CCC(C)=[N+]=C/C=C\F: energy change -8 kJ/mol
- CC1(C)C[N+]1=C=CCF: energy change 148 kJ/mol

---

**C=C(/C=C\S)SCC**
- C=C.CC(=S)/C=C\S: energy change 78 kJ/mol
- CCS[C@H]1C[C@@H]1C=S: energy change 24 kJ/mol

---

**C/C(CN)=N/N**
- C/C(CN)=[NH+]/[NH-]: energy change 95 kJ/mol

---

**CN[C@H](O)[C@H](Cl)CN[SiH3]**
- CN.O=CC(Cl)CN[SiH3]: energy change 75 kJ/mol
- CN/C=C(\Cl)CN[SiH3].O: energy change 62 kJ/mol
- C/N=C/C(Cl)CN[SiH3].O: energy change 52 kJ/mol
- C[NH2+]C(O)/C=C/N[SiH3].[Cl-]: energy change 14 kJ/mol